Easiest reactions found, calculated (electronic energies, gas phase; reactants and products apart; closed-shell steps only; machine-learned potential)

reaction, barrier, reaction energy (kcal/mol)
CC=C=C(C)C(N)=C=O >> C/C=C1/C(=O)C(N)=C1C  14.6 ± 0.6  -28.3 ± 0.6
O=CCC#CO >> O=C=C1CC1O  33.9 ± 0.2  -4.1 ± 0.2
O=CCC#CO >> Oc1ccco1  45.9 ± 0.2  -42.0 ± 0.2
O=CCC#CO >> OC1=C=CCO1  49.5 ± 0.2  6.2 ± 0.3
O=CCC#CO >> C=C=C(O)C=O  54.7 ± 0.3  -15.0 ± 0.2
O=CCC#CO >> O=C=CCC=O  61.8 ± 0.2  -31.1 ± 0.2
O=CCC#CO >> OC#C/C=C/O  65.1 ± 0.2  4.5 ± 0.2
O=NSN=C1NN1 >> O=NS/N=C1/[N-][NH2+]1  42.5 ± 0.5  8.2 ± 0.5
C=C1O[C@@]12OC[C@@H](O)O2 >> C=C1OC1(O)OCC=O  48.7 ± 0.4  7.4 ± 0.4
C=C1O[C@@]12OC[C@@H](O)O2 >> C=C1OCC(O)OC1=O  53.3 ± 0.4  -37.6 ± 0.4
C=C1O[C@@]12OC[C@@H](O)O2 >> C=C1OC(O)COC1=O  55.7 ± 0.4  -37.9 ± 0.4
C=C1O[C@@]12OC[C@@H](O)O2 >> C=C1OC12OC=CO2.O  77.2 ± 0.4  20.8 ± 0.4
C=NC(=C)C1=C(C)OCC1 >> C=N/C(C)=C1\CCOC1=C  40.9 ± 0.7  2.2 ± 0.7
C=NC(=C)C1=C(C)OCC1 >> C=NC1=C2CCOC2(C)C1  46.2 ± 0.7  23.1 ± 0.7
C=NC(=C)C1=C(C)OCC1 >> C=C1OCCC12C(=C)N2C  53.4 ± 0.7  28.2 ± 0.7
C=NC(=C)C1=C(C)OCC1 >> C=NC(=C)/C(=C/C)C(C)=O  70.5 ± 0.7  1.7 ± 0.7
CC(Cl)C/C(C=O)=C\Cl >> C=CC/C(C=O)=C\Cl.Cl  56.6 ± 0.6  19.8 ± 0.6
CC(Cl)C/C(C=O)=C\Cl >> C/C=C/C(C=O)=C\Cl.Cl  57.4 ± 0.6  15.7 ± 0.6
CC(Cl)C/C(C=O)=C\Cl >> C/C=C\C(C=O)=C/Cl.Cl  66.3 ± 2.1  18.8 ± 0.6
CC(Cl)C/C(C=O)=C\Cl >> C[C@@]1(Cl)C[C@@]1(C=O)CCl  73.4 ± 2.1  9.0 ± 0.6
CC(Cl)C/C(C=O)=C\Cl >> O/C=C1/C[C@@H](Cl)C[C@@H]1Cl  82.1 ± 0.7  -8.2 ± 0.6
CC(Cl)C/C(C=O)=C\Cl >> O/C=C1/C[C@@H](Cl)C[C@H]1Cl  82.9 ± 0.7  -7.6 ± 0.6
CC(Cl)C/C(C=O)=C\Cl >> CC(Cl)C/C=C\Cl.[C-]#[O+]  88.6 ± 0.6  2.6 ± 0.6
CC/C(CNN)=N\C=N >> C/C=C(CNN)\N=C/N  29.9 ± 0.6  -3.1 ± 0.6
CC/C(CNN)=N\C=N >> CC/C(=C/NN)NC=N  50.0 ± 0.6  -2.3 ± 0.6
CC/C(CNN)=N\C=N >> N/C=N\C1(CNN)CC1  55.7 ± 0.6  8.0 ± 0.6
CC/C(CNN)=N\C=N >> C[C@@H]1NC=N[C@@H]1CNN  62.3 ± 0.6  -12.1 ± 0.6
[BH3-]O/C(C)=[NH+]\CCCl >> BOC(C)NCCCl  16.9 ± 0.6  -15.3 ± 0.6
CCC(=N)CP(C)CC >> CC/C(N)=C/P(C)CC  64.9 ± 0.6  -0.7 ± 0.6
CCC(=N)CP(C)CC >> CCC#N.CCP(C)C  97.3 ± 0.7  5.3 ± 0.6
O=NC1(O)COCSC1=O >> O=NC1(O)SCOCC1=O  23.5 ± 2.3  8.6 ± 0.7
O=NC1(O)COCSC1=O >> O=N[C@@]12COCS[C@]1(O)O2  45.4 ± 0.7  24.3 ± 0.7
O=NC1(O)COCSC1=O >> O=NC1(C(=O)S)COCO1  55.2 ± 0.7  5.7 ± 0.7
O=NC1(O)COCSC1=O >> OC12COCSN1O2.[C-]#[O+]  70.5 ± 0.7  9.8 ± 0.7
C=C(O)NCl >> C=C=O.NCl  41.4 ± 0.3  13.6 ± 0.4
C=C(O)NCl >> CC(=O)NCl  48.0 ± 0.4  -21.2 ± 0.3
C=C(O)NCl >> C=C=NCl.O  60.0 ± 0.3  20.8 ± 0.3
COc1ccccc1.[CH2-][S+](C)C >> COC1=C[CH-]C=CC1C[S+](C)C  37.5 ± 0.9  21.7 ± 0.8
COc1ccccc1.[CH2-][S+](C)C >> [CH2-][S+](C)CC1C=CCC(OC)=C1  75.1 ± 0.8  12.3 ± 0.8